Computed reactions and barriers (gas phase, electronic energies; reactants and products apart)

C=C=CC[NH2:1].[SiH4:2]>>C=C=CC[NH:1][SiH3:2].[H:3][H:4]
broken N1–H3, Si2–H4; formed N1–Si2, H3–H4
Ea = 1.84 ± 0.02 eV, ΔE = -0.26 ± 0.02 eV

NCC=[C:1]=[CH2:2].[SiH4:3]>>NC/C=[CH:1]\[CH2:2][SiH3:3]
broken Si3–H4; formed C1–H4, C2–Si3
Ea = 2.04 ± 0.02 eV, ΔE = -1.78 ± 0.02 eV

NCC=[C:1]=[CH2:2].[SiH4:3]>>NC/C=[C:1](/[CH3:2])[SiH3:3]
broken Si3–H4; formed C1–Si3, C2–H4
Ea = 2.43 ± 0.02 eV, ΔE = -1.79 ± 0.02 eV


C=[C:2]=[CH:1]CO.CO/[CH:4]=C/C=[CH2:3]>>C=[C:2]1[C@@H:1](CO)[C@@H:4](OC)C=C[CH2:3]1
formed C1–C4, C2–C3
Ea = 1.03 ± 0.02 eV, ΔE = -2.26 ± 0.02 eV

CO/[CH:4]=C/C=[CH2:3].OCC=[C:1]=[CH2:2]>>CO[CH:4]1C=C[CH2:3]/[C:1](=C/CO)[CH2:2]1
formed C1–C3, C2–C4
Ea = 1.14 ± 0.02 eV, ΔE = -2.20 ± 0.02 eV

C=[C:2]=[CH:1]CO.CO/[CH:4]=C/C=[CH2:3]>>C=[C:2]1[C@H:1](CO)[CH2:3]C=C[C@H:4]1OC
formed C1–C3, C2–C4
Ea = 1.15 ± 0.02 eV, ΔE = -2.24 ± 0.02 eV

CO/C=C/[CH:4]=[CH2:3].OC[CH:1]=C=[CH2:2]>>CO/C=C/[C@H:4]([C@@H:1](C#[CH:2])CO)[CH3:3]
broken C2–H5; formed C1–C4, H5–C3
Ea = 1.68 ± 0.02 eV, ΔE = -0.89 ± 0.02 eV


C[C@@H](N)[C@@H](F)[NH2:1].NC[C:2]1=C(N=[S:3])OO1>>C[C@@H](N)[C@@H](F)[NH:1][C@:2]1(CN)OO/C1=N/[SH:3]
broken N1–H4; formed N1–C2, H4–S3
Ea = 0.48 ± 0.10 eV, ΔE = -1.58 ± 0.10 eV

C[C@@H](N)[C@@H](F)[NH2:1].NCC1=C([N:2]=[S:3])OO1>>C[C@@H](N)[C@@H](F)[NH:1][S:3][NH:2]C1=C(CN)OO1
broken N1–H4; formed N1–S3, H4–N2
Ea = 1.42 ± 0.10 eV, ΔE = -0.85 ± 0.10 eV